Loss of acetone, calculated reaction energy and barrier (electronic energies, gas phase; products apart; closed-shell steps only; ±2 kJ/mol)

reaction energy, barrier in kJ/mol
C=C(C)OC(C)Br | C=CBr.CC(C)=O | 44 | 225
CC(C)(O)/C=C/BO | C=CBO.CC(C)=O | 53 | 369
CN(BN)CC(C)(C)O | CC(C)=O.CN(C)BN | 49 | 392
C=C(C)OC(=C)F | C#CF.CC(C)=O | 159 | 311